[1,3] shift of a group, calculated barrier (gas phase, electronic energies; closed-shell steps only)

(barrier; eV)
- CN(C)OC1=C(Cl)CC1 → CN(C)C1(Cl)CCC1=O: 1.11 ± 0.09
- C[BH-](C)/[NH+]=C(/C)C1CO1 → CBNC(C)(C)C1CO1: 1.86 ± 0.03
- C[C@]1(CF)C[C@H]1NN=S → CC1(CF)C=[NH+]N([S-])C1: 2.19 ± 0.09
- C[C@H]1OC(F)=C[C@@H]1SN → C[C@@H]1C=C[C@@](F)(SN)O1: 2.47 ± 0.09
- O=NC#CC1CNC1 → N#CC(=O)C1CNC1: 2.77 ± 0.03
- CCC(N)N=O → CCO/N=C/N: 2.80 ± 0.09
- BC(C)=C=COC → B/C(C)=C(/C)C=O: 2.89 ± 0.02
- CCC(C#CCCN)OC → C=C=C(CN)C(CC)OC: 2.92 ± 0.03
- CC1=N[C@H](C=O)O[C@@]1(F)Cl → C[C@@]1(C=O)N=CO[C@@]1(F)Cl: 3.31 ± 0.03
- C=C(O)C#CCN → C=C=C=C(O)CN: 3.36 ± 0.02